[1,5] hydrogen shift, calculated barrier (gas phase, electronic energies; closed-shell steps only)

(barrier; kcal/mol)
C[C@@H]1C=CC=C[C@H]1C | CC1=CC=CCC1C | 42.3 ± 0.3
N=C(O)/C(=C\N)CO | N=C/C(CO)=C(\N)O | 13.2 ± 0.6
CC1C=C(O)C(=N)N1C | Cc1cc(O)c(N)n1C | 93.4 ± 0.6
C/C(N)=C(C#CF)/C=C/O | C=C(N)C(=C=CF)/C=C/O | 40.7 ± 0.7
C/C=C(\N)C(=S)NO | CC/C(N)=C(/[S-])[NH+]=O | 28.2 ± 0.6
C=C1NCN=C1C | Cc1nc[nH]c1C | 72.2 ± 0.5
CC/C(C)=C(\C)C1=NC1 | C=C(CC)/C(C)=C1/CN1 | 38.6 ± 0.7
CC1CN/C1=C(\F)C(O)=C=O | CC1=C(/C(F)=C(\O)C=O)NC1 | 63.7 ± 0.8
CC(CCl)/C(O)=C/NCS | C[C@@H](CCl)[C@@H](O)/C=[NH+]\C[S-] | 35.2 ± 0.7
C=C1CN(C)C=C(F)P1S | [CH2-][N+]1=CC(F)=P(S)=C(C)C1 | 45.8 ± 0.7